Loss of hydrogen sulfide, calculated reaction energy and barrier (electronic energies, gas phase; products apart; closed-shell steps only; from a machine-learned potential, ±0.6 kcal/mol)

reaction energy, barrier in kcal/mol
N=C(S)C1=C(S)CC1>>N=C=C1CCC1=S.S  28.4  44.2
N=C(F)[C@H]1C[C@]1(O)S>>N=C(F)C1CC1=O.S  24.1  59.0
CCNC(=O)[C@H](C)[C@@H](C)S>>C=CC(C)C(=O)NCC.S  22.8  68.9
C=C/C(CS)=N\CC>>C=CC(=C)/N=C/C.S  14.6  71.5
C=C(CCC)N(C)CCS>>C=CN(C)C(=C)CCC.S  16.7  74.1
CCC(C)(O)CCS>>C=CC(C)(O)CC.S  21.4  75.6